Lowest calculated barriers found (gas phase, electronic energies; closed-shell steps only; from a machine-learned potential, ±3 kJ/mol)

{
 "reactant": "CN[C@H]1C[C@@H](N)[C@@](C)(CO)O1",
 "reactions_kj_mol": [
  {
   "product": "C/N=C/O[C@](C)(CO)[C@@H](C)N",
   "barrier": 421,
   "reaction_energy": 44
  },
  {
   "product": "CN[C@@H](CC=N)O[C@H](C)CO",
   "barrier": 429,
   "reaction_energy": 81
  }
 ]
}